Substituent effects on [R]C(C=C)NC=C ([1,4] hydrogen shift), calculated (electronic energies, gas phase; closed-shell steps only; lowest routes found; machine-learned potential, ±0.7 kcal/mol)

R = 2-oxopropyl: C=CNC(C=C)CC(C)=O → C=C[C-](CC(C)=O)/[NH+]=C/C

barrier, kcal/mol
C=CNC(C=C)c1ccco1 → C=C/C(=[NH+]\[CH-]C)c1ccco1: 45.3
C=CNC(C=C)B(O)O → C=CC(/[NH+]=C\C)=[B-](O)O: 39.3
C=CNC(C=C)C(F)F → C=C[C-](/[NH+]=C/C)C(F)F: 73.2
C=CNC(C=C)C1CC1 → C=C[C-](/[NH+]=C/C)C1CC1: 70.6
C=CNC(C=C)CC#N → C=C[C-](CC#N)/[NH+]=C/C: 77.8
C=CNC(C=C)C(=O)O → C=CC(/[NH+]=C/C)=C(/[O-])O: 68.3
C=CNC(C=C)CC(C)=O → C=C[C-](CC(C)=O)/[NH+]=C/C: 70.2